Calculated barriers for different R in [R]CC(=O)O with methylborane (gas phase, electronic energies; reactants and products apart; lowest routes found; machine-learned potential, ±3 kJ/mol)

R = trifluoromethoxy: BC.O=C(O)COC(F)(F)F → CBOC(=O)COC(F)(F)F.[H][H]

| R | barrier (kJ/mol) | reaction energy (kJ/mol) |
|---|---|---|
| bromo | 72 | -103 |
| trifluoromethoxy | 73 | -102 |
| chloro | 75 | -102 |
| difluoromethyl | 76 | -99 |
| methylsulfinyl | 92 | -93 |